Calculated reactions (gas phase, no zero-point energy; closed-shell steps only; machine-learned potential)

reaction, barrier (kcal/mol)
C=C(C#N)/C=C/O -> N#CC1=CC(O)C1 | 38.9 ± 0.5
C=C(C#N)/C=C/O -> C=C(C#N)CC=O | 62.0 ± 0.5
C=C(C#N)/C=C/O -> C=C1C(=N)C1C=O | 68.8 ± 0.5
FC(F)(F)OC=C=Cc1ccco1 -> FC(F)(F)OC#C/C=C1\CC=CO1 | 58.6 ± 0.9
FC(F)(F)OC=C=Cc1ccco1 -> C=C=CC(=O)C=C=COC(F)(F)F | 94.3 ± 0.9
CC1=C(C)N(C)C1 -> C=C(C)/C(C)=N/C | 31.2 ± 0.5
CC1=C(C)N(C)C1 -> [CH2-]C1=C(C)C[NH+]1C | 75.2 ± 0.5
C/C=C(N)\C=C/OC -> C=C/C(N)=C\COC | 42.3 ± 0.6
C/C=C(N)\C=C/OC -> CO[C@@H]1C=C(N)[C@H]1C | 54.2 ± 0.6
C/C=C(N)\C=C/OC -> C/C=C([NH3+])\[C-]=C/OC | 74.7 ± 0.6
CC(C)[C@@H](C)[C@@H](C)ONCN -> CC(C)[C@@H](C)[C@@H](C)O.N=CN | 60.2 ± 0.8
CC(C)[C@@H](C)[C@@H](C)ONCN -> C=N.CC(C)[C@@H](C)[C@@H](C)ON | 63.9 ± 0.8
COC1CCC/C1=C/O -> CO.O=CC1=CCCC1 | 31.5 ± 0.4
COC1CCC/C1=C/O -> C=O.OCC1=CCCC1 | 52.4 ± 0.4